Loss of hydrogen sulfide, calculated (electronic energies, gas phase; products apart; closed-shell steps only)

reaction energy, barrier in kJ/mol
O=C1CC=C1C(F)CN(O)S>>O=NCC(F)C1=CCC1=O.S  65 ± 3  239 ± 9
C[C@@]12CP1[C@H](F)C[C@H]2S>>C[C@]12C=C[C@@H](F)P1C2.S  87 ± 3  269 ± 3
OC1=C(NS)NCCN1>>N=C1NCCNC1=O.S  -114 ± 3  79 ± 3
CNCOC(S)/C(C)=C/S>>CNCO/C=C(/C)C=S.S  69 ± 3  232 ± 3
CC/C(O)=C/C(O)S>>CCC(=O)/C=C\O.S  0 ± 2  126 ± 2
CC/C(O)=C/C(O)S>>CCC(=O)/C=C/O.S  36 ± 2  110 ± 2
C=C(C#CN)[C@@H](C)[C@@H](C)S>>C=CC(C)C(=C)C#CN.S  98 ± 3  303 ± 3
CCOC(N)(N)S>>CCOC(=N)N.S  3 ± 2  229 ± 2
CC1[SH+][B-]1(C)C(=N)CO>>C=CB(C)C(=N)CO.S  101 ± 3  219 ± 3
OCC/C=C(\CP)COS>>OCC/C=C1/COPC1.S  -113 ± 3  286 ± 9
CC/C(O)=C/C(O)S>>CC/C(O)=C/C=O.S  3 ± 2  139 ± 2
OC1=C(NS)NCCN1>>NC1=NCCNC1=O.S  -128 ± 3  72 ± 3